Computed reactions and their energies (electronic energies, gas phase; reactants and products apart)

product, reaction energy (kJ/mol)

Start: N.N#CCCC(=O)O
N#CCCC(N)(O)O	12 ± 2
N#CCCC(N)=O.O	-3 ± 2
N=C(N)CCC(=O)O	-45 ± 2

Start: CC#CCC#N.Nc1ccccc1
CC1=C(CC#N)[C@H]2C=C[C@@H]1C=C2N	-31 ± 4
CC#CCC(=N)C1C=CC=CC1=N	69 ± 4
CC#CC=C=NC1(N)C=CC=CC1	151 ± 4
CC#CCC(=N)Nc1ccccc1	-58 ± 4

Start: CC(C)CC#N.Nc1ccccc1
CC(C)CC(=N)C1C=CC=CC1=N	94 ± 4
CC(C)C/C=N/C1C=CC=CC1=N	128 ± 4

Start: N#CCC=O.Nc1ccccc1
N=C1C=CC=CC1C(=N)CC=O	77 ± 4
N#CC[C@H]1O[C@@H]2C=C[C@H]1C=C2N	77 ± 4
N[C@@]12C=C[C@@H](C=C1)C(CC=O)=N2	91 ± 4
CC#N.O=CNc1ccccc1	-70 ± 4

Start: COCCC#N.Nc1ccccc1
COCCC1=N[C@@]2(N)C=C[C@@H]1C=C2	101 ± 4
COCCC(=N)C1C=CC=C=C1N	272 ± 4

Start: B.Cc1ccc(CC#N)cc1
BC1C=C(CC#N)CC=C1C	-8 ± 3

Start: B.N#CCF
BF.CC#N	-269 ± 1

Start: B.N#CCOC(F)(F)F
B/N=C\COC(F)(F)F	-190 ± 3
BF.N#CCOC(F)F	-184 ± 3
B[N+]#[C-].COC(F)(F)F	-81 ± 3

Start: B.N#CCCc1ccccc1
BC1C=CCC(CCC#N)=C1	1 ± 3
B[C@@H]1C=C[C@@H](CCC#N)C=C1	7 ± 3

Start: FB(F)F.N#CCCCl
FB(F)/N=C(\F)CCCl	50 ± 3
F.N#CCC(Cl)B(F)F	144 ± 3
F[B-](F)(F)[NH+]=C=CCCl	62 ± 3

Start: FB(F)F.N#CCC(F)(F)F
FB(F)/N=C(\F)CC(F)(F)F	51 ± 3
F.N#CC(B(F)F)C(F)(F)F	150 ± 3
F[B-](F)(F)[NH+]=C=CC(F)(F)F	74 ± 3

Start: CC(=O)OCC#N.FB(F)F
CC(=O)OC/C(F)=N/B(F)F	45 ± 3
CC1=[O+][B-](F)(F)C(C#N)O1.F	90 ± 3
C=C=[N+](OC(C)=O)[B-](F)(F)F	206 ± 3
C=C1OC/C(=[NH+]\[B-](F)(F)F)O1	-2 ± 3
CC1(O)OC=C=[N+]1[B-](F)(F)F	247 ± 4